Computed reactions, easiest found (gas phase, electronic energies; products apart; closed-shell steps only; machine-learned potential)

reaction, reaction energy, barrier (kcal/mol)
CC#CC(O)(NC)SCC >> CC#CC(=O)NC.CCS  -5.8 ± 0.7  26.6 ± 0.7
CC#CC(O)(NC)SCC >> CC#C/C(O)=N/C.CCS  9.4 ± 0.7  35.4 ± 0.8
CC#CC(O)(NC)SCC >> C/C=C1/OC1(NC)SCC  3.5 ± 0.7  71.8 ± 0.7
CC#CC(O)(NC)SCC >> CNC1(O)C=C(C)CCS1  -33.7 ± 0.7  72.8 ± 0.7
COC(=N)CC(C)=O >> C=C(N)OC.C=C=O  38.3 ± 0.6  50.6 ± 0.6
COC(=N)CC(C)=O >> CO/C(N)=C/C(C)=O  -3.6 ± 0.6  58.5 ± 0.6
COC(=N)CC(C)=O >> CC(=O)CC#N.CO  14.0 ± 0.6  64.7 ± 0.6
COC(=N)CC(C)=O >> COC(=N)/C=C(/C)O  -1.5 ± 0.6  66.7 ± 0.6
COC(=N)CC(C)=O >> C=C(O)CC(=N)OC  11.2 ± 0.6  71.6 ± 0.6
CC(=O)OCC(=N)OCc1ccc(C(F)(F)F)cc1 >> CC(=O)OCC#N.OCc1ccc(C(F)(F)F)cc1  16.1 ± 1.3  66.0 ± 1.3